Loss of chloride, calculated (electronic energies, gas phase; closed-shell steps only)

(barrier; kcal/mol)
C=NC(OC)OCl>>C#[N+]C(O)OC.[Cl-]  56.0 ± 2.1
C/C(Br)=C(/[O-])Cl>>C=CC(=O)Br.[Cl-]  34.0 ± 0.5
CCOC(CC)SCCCl>>CCC1SCC[O+]1CC.[Cl-]  62.1 ± 0.7
NCC(Cl)CCO>>OCCC1C[NH2+]1.[Cl-]  47.6 ± 0.5